Calculated relative energies of isomers, kcal/mol (gas phase, electronic energies; best shapes found; from a machine-learned potential, ±0.6 kcal/mol)

isomer,energy
O=C/C(=C\C(F)F)C(F)(F)F,0
F/C=C/C(F)=C\OC(F)(F)F,11
FC(F)C=C=COC(F)(F)F,20
F[C@H]1C(=COC(F)(F)F)[C@@H]1F,36

---

isomer,energy
C=C1C[C@H](C)C=C[C@H]1CC,0
C=C1C[C@@H]2C[C@@H](C2)[C@H]1CC,10
C=C(C)[C@H](CC)[C@H]1C=CC1,31
C#CC[C@@H]1C[C@H](CCC)C1,39

---

isomer,energy
CCC1=C(C)COC1(C)C,0
CCC(=C(C)C)C(C)C=O,8
C=C(C)/C(CC)=C(/C)CO,17

---

isomer,energy
Clc1ccc(C=C=CC2CCC2)cc1,0
ClC1=CC/C(=C\C#CC2CCC2)C=C1,26
ClC1=CC=C2[C@H]3[C@@H]1/C(=C/C1CCC1)[C@@H]23,76

---

isomer,energy
N#Cc1ccc(C=C=CC(N)=O)cc1,0
N#Cc1ccc(C=C=CC(=N)O)cc1,12
N#CC1=C[C@H]2NC(=O)C=C=C[C@@H]2C=C1,44

---

isomer,energy
C=C(C)C(=O)SS,0
CC1=CC1(O)SS,44
CC1=C(O)C1SS,46
CC1C2S(=S)C12O,53

---

isomer,energy
CCOC(CC)NC,0
CCOCC(C)NC,5
CCO[CH-]C(C)[NH2+]C,71

---

isomer,energy
C[C@](F)(S)[C@H](C#N)CN,0
C[C@]1(F)SC(=N)[C@@H]1CN,5
CC(F)(S)CCNC#N,5
C[C@](F)(S)[C@H]1CNC1=N,11
C[C@](F)(S)[C@H]1CN=C1N,12
C[C@](F)([S-])[C@H]1CNC1=[NH2+],26

---

isomer,energy
C=CCC=C=CB(O)O,0
C#CC(CC=C)B(O)O,5
OB(O)C1=C=CCCC1,6

---

isomer,energy
C=C/C(Cl)=C/C(N)=O,0
NC(=O)C=C=CCCl,12
N=C(O)C=C=CCCl,25
N/C(O)=C/C#CCCl,30
O=C1NC1/C=C\CCl,38
[NH3+]/C([O-])=C\C#CCCl,49